Computed reactions, easiest found (gas phase, electronic energies; reactants and products apart; closed-shell steps only)

C/C([O-])=C/C(=O)CC1CC1
1. [CH2-][C@@H]1CC(=O)[C@H](C(C)=O)C1; ΔE 116 ± 2 kJ/mol; barrier 242 ± 2 kJ/mol
2. [CH2-]C[C@@H]1CC(=O)[C@H]1C(C)=O; ΔE 246 ± 2 kJ/mol; barrier 281 ± 3 kJ/mol
3. [CH2-]C[C@@H]1CC(=O)[C@@H]1C(C)=O; ΔE 247 ± 2 kJ/mol; barrier 294 ± 3 kJ/mol
4. CC(=O)CC(=O)CC1[CH-]C1; ΔE 240 ± 2 kJ/mol; barrier 298 ± 2 kJ/mol
5. CC(=O)C1CC[CH-]CC1=O; ΔE 122 ± 2 kJ/mol; barrier 312 ± 9 kJ/mol
6. CC(=O)C/C([O-])=C\C1CC1; ΔE 77 ± 2 kJ/mol; barrier 314 ± 2 kJ/mol
7. C[C@@]1([O-])[C@H]2CC[C@@H]1C(=O)C2; ΔE 5 ± 2 kJ/mol; barrier 315 ± 9 kJ/mol

CON1C[C@@H]2CC1=N[C@@H]2N
1. C=O.N[C@@H]1[C@H]2C[C@@H]3N(C2)N13; ΔE -208 ± 3 kJ/mol; barrier 115 ± 3 kJ/mol
2. CON1C[C@@H]2C=C1N[C@@H]2N; ΔE 157 ± 9 kJ/mol; barrier 312 ± 9 kJ/mol

C=C=NNC.CN1NC1=C=O
1. C=C(/N=N/C)/C(O)=C1/NN1C; ΔE -186 ± 3 kJ/mol; barrier 30 ± 3 kJ/mol
2. C=C(/N=[NH+]/C)/C([O-])=C1/NN1C; ΔE -72 ± 9 kJ/mol; barrier 69 ± 3 kJ/mol

C=CC(O)(Cl)C(C)=O
1. C=CC(=O)C(C)=O.Cl; ΔE 39 ± 2 kJ/mol; barrier 136 ± 2 kJ/mol
2. C=C=C(O)C(C)=O.Cl; ΔE 109 ± 2 kJ/mol; barrier 200 ± 3 kJ/mol
3. CC(=O)[C@@]1(Cl)O[C@@H]1C; ΔE 54 ± 2 kJ/mol; barrier 280 ± 2 kJ/mol
4. C[C@@H]1CC(=O)[C@@]1(O)Cl; ΔE 12 ± 2 kJ/mol; barrier 288 ± 9 kJ/mol
5. C/C=C(\O)Cl.C=C=O; ΔE 115 ± 2 kJ/mol; barrier 309 ± 2 kJ/mol
6. C=CC(O)(Cl)C(=C)O; ΔE 59 ± 2 kJ/mol; barrier 314 ± 2 kJ/mol
7. C=CC(=O)Cl.CC=O; ΔE 49 ± 2 kJ/mol; barrier 408 ± 2 kJ/mol

C#CCC(C)(C)S[SiH3]
1. C=C1CC(C)(C)S[SiH2]1; ΔE -164 ± 2 kJ/mol; barrier 210 ± 2 kJ/mol
2. CC1(C)CC=C[SiH2]S1; ΔE -170 ± 2 kJ/mol; barrier 216 ± 2 kJ/mol
3. C#CC=C(C)C.[SiH3]S; ΔE 68 ± 2 kJ/mol; barrier 251 ± 2 kJ/mol
4. C=C(C)S[SiH3].C=C=C; ΔE 102 ± 2 kJ/mol; barrier 257 ± 2 kJ/mol
5. C#CCC(=C)C.[SiH3]S; ΔE 91 ± 2 kJ/mol; barrier 260 ± 2 kJ/mol

C#C/C(CC)=N\SC
1. CC=C=C(CC)N=S; ΔE 60 ± 9 kJ/mol; barrier 266 ± 2 kJ/mol
2. C#C/C(=C\C)NSC; ΔE 29 ± 2 kJ/mol; barrier 276 ± 2 kJ/mol
3. C=C1CSN=C1CC; ΔE -150 ± 2 kJ/mol; barrier 345 ± 9 kJ/mol